Calculated reactions, lowest barriers found (gas phase, electronic energies; relative to separate molecules; products apart, ions in contact; closed-shell steps only)

reactant: C=C(C)[C@@]12CC[C@@H](C1)C2=C
product: C#CC1CCC(=C(C)C)C1
barrier: 54.1 ± 0.4 kcal/mol
reaction energy: -0.7 ± 0.5 kcal/mol

---

reactant: C1N[C@@H]2C[C@H]1O2.SC1C=NO1
product: S[C@@H]1ON[C@H]1N1C[C@H]2C[C@@H]1O2
barrier: 44.5 ± 0.8 kcal/mol
reaction energy: -14.0 ± 0.8 kcal/mol

---

reactant: O=NC(=C=NCO)N=C=CS
product: OCN=C=C1N=C(C=S)ON1
barrier: 36.8 ± 0.8 kcal/mol
reaction energy: -23.2 ± 0.8 kcal/mol

reactant: O=NC(=C=NCO)N=C=CS
product: N#CC=[SH+].[O-]N=C=C=NCO
barrier: 41.9 ± 2.2 kcal/mol
reaction energy: 28.4 ± 2.1 kcal/mol

reactant: O=NC(=C=NCO)N=C=CS
product: O=NC(=C=NCO)/N=C1/CS1
barrier: 43.3 ± 0.8 kcal/mol
reaction energy: -4.7 ± 0.8 kcal/mol

reactant: O=NC(=C=NCO)N=C=CS
product: C=O.N=C=C(N=O)N=C=CS
barrier: 45.0 ± 2.1 kcal/mol
reaction energy: 18.9 ± 0.8 kcal/mol

reactant: O=NC(=C=NCO)N=C=CS
product: O=NC(=C=NCO)/N=C/C=S
barrier: 53.8 ± 2.1 kcal/mol
reaction energy: -11.2 ± 0.8 kcal/mol